Lowest calculated barriers found (gas phase, no zero-point energy; relative to separate molecules; products apart, ions in contact; closed-shell steps only; from a machine-learned potential)

# CNCC1=NC(C)C1

| product | barrier (kcal/mol) | reaction energy (kcal/mol) | kind |
|---|---|---|---|
| C=C(CNC)/N=C/C | 33.9 ± 0.6 | -3.5 ± 0.6 | ring opening |
| C=CC.CNCC#N | 54.3 ± 2.1 | 1.2 ± 0.6 | retro-[2+2] cycloaddition |
| C[C@@H]1C[C@@]2(CN2C)N1 | 62.4 ± 0.6 | 15.1 ± 0.6 |  |
| CN/C=C1\CC(C)N1 | 72.4 ± 0.6 | 4.7 ± 0.6 | [1,3] hydrogen shift |

* * *

# C[C@@H](N)[C@H](Cl)Br

| product | barrier (kcal/mol) | reaction energy (kcal/mol) | kind |
|---|---|---|---|
| C[C@H]1[NH2+][C@H]1Br.[Cl-] | 52.9 ± 0.4 | 51.6 ± 0.4 | loss of chloride |
| Br.C/C(N)=C/Cl | 55.6 ± 0.4 | 11.6 ± 0.5 | loss of hydrogen bromide |
| C[C@H](Cl)[C@@H](N)Br | 63.1 ± 0.5 | -6.4 ± 0.4 |  |
| C/C(N)=C\Br.Cl | 63.6 ± 0.4 | 13.7 ± 0.4 | loss of hydrogen chloride |
| CC(Br)C=N.Cl | 66.0 ± 0.4 | 11.9 ± 0.4 | loss of hydrogen chloride |
| C=CC(Cl)Br.N | 75.3 ± 0.4 | 20.2 ± 0.4 | loss of ammonia |

* * *

# CC(Cl)=C=CN.FC1NNCS1

| product | barrier (kcal/mol) | reaction energy (kcal/mol) | kind |
|---|---|---|---|
| C[C@@H](Cl)/C(=C\N)N1NCS[C@H]1F | 76.2 ± 0.9 | -32.5 ± 0.8 | addition |

* * *

# C=C1CC(=N)C12C=C2

| product | barrier (kcal/mol) | reaction energy (kcal/mol) | kind |
|---|---|---|---|
| C=C(CC#N)C1=CC1 | 47.5 ± 0.7 | -24.1 ± 0.6 |  |
| C=C(C)C1(C#N)C=C1 | 81.1 ± 0.6 | -21.2 ± 0.6 |  |
| C=C1C=C(N)C12C=C2 | 82.3 ± 0.6 | 2.1 ± 0.6 | [1,3] hydrogen shift |
| C=C(CC#N)C1C=C1 | 84.5 ± 0.6 | -19.1 ± 0.6 |  |

* * *

# C[C@@H]1C=C(N)N(C)[C@H]1SN

| product | barrier (kcal/mol) | reaction energy (kcal/mol) | kind |
|---|---|---|---|
| C[C@@H]1C[C@@]2(N)NS[C@@H]1N2C | 37.6 ± 0.7 | -5.5 ± 0.7 |  |
| CC1C[C-](N)[N+](C)=C1SN | 57.2 ± 0.7 | 25.0 ± 0.7 | hydrogen shift |
| CC1C=C([NH-])[NH+](C)C1SN | 61.0 ± 0.7 | 35.4 ± 0.7 | [1,3] hydrogen shift |
| CC1C=C(N)N(C)C1=S.N | 61.8 ± 0.7 | -11.7 ± 0.7 | loss of ammonia |
| C[C@@H]1CC(=N)N(C)[C@H]1SN | 63.1 ± 0.7 | -12.7 ± 0.7 | [1,3] hydrogen shift |
| C[C@@H]1[C@H]2NS[C@@H]1N(C)[C@H]2N | 67.8 ± 2.1 | 1.9 ± 0.7 |  |
| C[C@H]1[C@H](SN)N=C(N)[C@@H]1C | 69.9 ± 2.1 | -18.3 ± 0.7 | [1,3] shift of a group |

* * *

# C#CC(N)=C=C(C)N

| product | barrier (kcal/mol) | reaction energy (kcal/mol) | kind |
|---|---|---|---|
| C=C1C(N)=C1C(C)=N | 41.2 ± 0.6 | -6.3 ± 0.6 |  |
| C#C/C(N)=C\C(C)=N | 42.1 ± 0.6 | -20.4 ± 0.6 | [1,3] hydrogen shift |
| C=C(N)C1=C(N)C1=C | 44.0 ± 0.7 | -2.3 ± 0.6 |  |
| C#C/C(N)=C\C(=C)N | 54.5 ± 0.6 | -16.4 ± 0.6 | [1,3] hydrogen shift |
| C/C(N)=C1/C=C=C1N | 55.2 ± 0.7 | 25.1 ± 0.6 | ring closure (ring of 4) |
| CC=C=C(N)C#CN | 85.0 ± 0.6 | 4.2 ± 0.6 | [1,5] shift of a group |

* * *

# C[C@@H](F)C[C@H]1C[C@]1(N)[SiH3]

| product | barrier (kcal/mol) | reaction energy (kcal/mol) | kind |
|---|---|---|---|
| CC(F)CCCC(N)=[SiH2] | 60.3 ± 2.1 | 10.2 ± 0.7 |  |
| C/C=C/[C@H]1C[C@]1(N)[SiH3].F | 60.9 ± 0.6 | 14.6 ± 0.6 | loss of hydrogen fluoride |
| C=CC[C@H]1C[C@]1(N)[SiH3].F | 61.3 ± 0.6 | 18.5 ± 0.6 | loss of hydrogen fluoride |
| C[C@@H](F)C[C@H]1C[C@]1([NH3+])[SiH2-] | 61.4 ± 0.6 | 46.8 ± 0.7 | [1,3] hydrogen shift |
| C=C(C[C@@H](C)F)[C@H](N)[SiH3] | 62.2 ± 0.7 | -3.0 ± 0.6 |  |

* * *

# CCSCC(C)Br

| product | barrier (kcal/mol) | reaction energy (kcal/mol) | kind |
|---|---|---|---|
| CCSC(C)CBr | 41.2 ± 0.5 | 0.0 ± 0.5 |  |
| Br.C/C=C/SCC | 51.7 ± 0.5 | 20.1 ± 0.5 | loss of hydrogen bromide |
| Br.C=CCSCC | 55.1 ± 0.5 | 24.1 ± 0.5 | loss of hydrogen bromide |
| C=C.CC(Br)CS | 75.1 ± 0.5 | 24.8 ± 0.5 | loss of ethylene |

* * *

# CC(C)(S)OCC1=NCC1

| product | barrier (kcal/mol) | reaction energy (kcal/mol) | kind |
|---|---|---|---|
| C=NC(=C)COC(C)(C)S | 36.5 ± 0.7 | -1.7 ± 0.7 | ring opening |
| CC(C)=S.OCC1=NCC1 | 40.1 ± 0.7 | 12.4 ± 0.7 |  |
| C=C(C)OCC1=NCC1.S | 52.7 ± 0.7 | 18.8 ± 0.7 | loss of hydrogen sulfide |
| CC(C)(S)O/C=C1\CCN1 | 74.0 ± 0.8 | 5.0 ± 0.7 | [1,3] hydrogen shift |
| C.CC(=S)OCC1=NCC1 | 77.2 ± 0.7 | 5.8 ± 0.7 | loss of methane |

* * *

# CCCC(Cl)(CCl)PC

| product | barrier (kcal/mol) | reaction energy (kcal/mol) | kind |
|---|---|---|---|
| CCC/C(CCl)=P\C.Cl | 46.4 ± 0.6 | 16.4 ± 0.6 | loss of hydrogen chloride |
| CCCC(CCl)=[PH](C)Cl | 49.1 ± 0.7 | 8.6 ± 0.6 | [1,2] shift of a group |
| CCCC(C)(CCl)PCl | 56.6 ± 0.6 | -11.7 ± 0.6 |  |
| CC/C=C(\CCl)PC.Cl | 56.6 ± 0.6 | 18.5 ± 0.6 | loss of hydrogen chloride |
| CCC/C(=C\Cl)PC.Cl | 58.1 ± 0.6 | 16.1 ± 0.6 | loss of hydrogen chloride |
| CCC/C(Cl)=P\C.CCl | 83.6 ± 2.1 | 23.5 ± 0.6 | loss of chloromethane |

* * *

# C=C(C)NC1(O)N=COO1

| product | barrier (kcal/mol) | reaction energy (kcal/mol) | kind |
|---|---|---|---|
| C=C(C)NC(=O)/N=C\OO | 17.2 ± 0.7 | -7.0 ± 0.7 |  |
| CC(C)=N.O=c1ncoo1 | 27.5 ± 0.7 | -4.7 ± 0.7 |  |
| C=C(C)/N=C(O)\N=C/OO | 34.6 ± 0.7 | 11.7 ± 0.7 |  |
| C=C(C)N.O=c1ncoo1 | 40.6 ± 0.7 | -0.9 ± 0.7 |  |

* * *

# C=C(N)C(N)=S

| product | barrier (kcal/mol) | reaction energy (kcal/mol) | kind |
|---|---|---|---|
| CC(=[NH2+])C(=N)[S-] | 37.9 ± 0.4 | 14.0 ± 0.4 | [1,4] hydrogen shift |
| C=C(N)C(=N)S | 40.6 ± 0.4 | 11.4 ± 0.4 | [1,3] hydrogen shift |
| NC1=C(N)SC1 | 41.7 ± 0.4 | 19.8 ± 0.4 | ring closure (ring of 4) |
| N=C1CC1(N)S | 59.2 ± 0.4 | 43.8 ± 0.4 |  |
| N=C1CSC1N | 95.2 ± 2.0 | 14.8 ± 0.4 |  |